Isomers by computed energy, eV (gas phase, electronic energies; best shapes found; machine-learned potential, ±0.02 eV)

isomer,energy
S=C1C=NC2=CC2=N1,0.00
[S-]C1=C[N+]#CC=C=N1,0.30
SC1=C=NC2=CC2=N1,2.22

isomer,energy
CC(O)C1CCCCC1,0.00
C[C@H]1CC[C@@H]([C@H](C)O)C1,0.16
C[C@H]1CCCCO[C@H]1C,0.53
C=CCC[C@H](C)[C@H](C)O,0.92

isomer,energy
Cc1ncncn1,0.00
C=C1N=CN=CN1,0.85
C=C=N/C=N\C=N,2.44
C=C1N=CN2CN12,3.00
C1=N[C@H]2N[C@]23CN13,4.00

isomer,energy
CC1=CC(F)(F)CO1,0.00
CC1(F)C=C(F)CO1,0.29
CC(=O)/C=C(/F)CF,0.48
CC(=O)C1CC1(F)F,0.66
C=C=CC(F)(F)CO,1.33

isomer,energy
NC1=CC[C@@H]2[C@@H](N)[C@H]12,0.00
CC(C=N)CC#CN,1.02
N=C=CC[C@H]1C[C@@H]1N,1.09
NC#CC[C@H]1C[C@@H]1N,1.57
N[C][C@]12C[C@H](N)[C@H]1C2,2.24
NC#CC[C-]1CC1[NH3+],4.68

isomer,energy
C[C@]1(C=N)CC=C[C@@H]1N,0.00
C[C@]12C[C@H](CC1=N)[C@@H]2N,0.09
C[C@]12C[C@H](C=C1N)[C@@H]2N,0.76